Lowest calculated barriers found (electronic energies, gas phase; reactants and products apart; closed-shell steps only)

**C/N=C/C(=O)F.O=CC(F)Cl**

| product | barrier (kcal/mol) | reaction energy (kcal/mol) |
|---|---|---|
| C=N[C@H](C(=O)F)[C@@H](O)[C@H](F)Cl | 32.3 ± 0.8 | -15.2 ± 0.8 |
| C=N[C@H](C(=O)F)[C@H](O)[C@H](F)Cl | 33.4 ± 0.8 | -17.0 ± 0.8 |
| C=N[C@H](OC[C@@H](F)Cl)C(=O)F | 38.7 ± 0.8 | -5.9 ± 0.8 |
| CN(/C=C(\O)F)C(=O)C(F)Cl | 42.7 ± 2.1 | -15.5 ± 0.8 |

**C=CO/C(CCOC)=N\C**

| product | barrier (kcal/mol) | reaction energy (kcal/mol) |
|---|---|---|
| C=C.C=NC(=O)CCOC | 64.7 ± 0.7 | 7.1 ± 0.7 |